Reactions found by calculation (gas phase, electronic energies; relative to separate molecules; closed-shell steps only; from a machine-learned potential, ±0.7 kcal/mol)

reactant: C1=[CH:3]C[CH:4]=C1.O=CCc1c[cH:1][cH:2]s1
product: O=CCC1=C[C@@H:1]2[C@H:2](S1)[C@H:3]1C=C[C@@H:4]2C1
bonds: formed C1–C4, C2–C3
barrier: 26 kcal/mol
reaction energy: -12 kcal/mol

reactant: C1=[CH:3]C[CH:4]=C1.O=CC[c:1]1scc[cH:2]1
product: O=CC[C@@:1]12SC=C[C@@H:2]1[C@H:3]1C=C[C@@H:4]2C1
bonds: formed C1–C4, C2–C3
barrier: 26 kcal/mol
reaction energy: -10 kcal/mol

reactant: C([CH2:1]c1cccs1)=[O:2].C1=C[CH:4]=[CH:3]C1
product: C1=C[CH:4]([O:2]/C=[CH:1]\c2cccs2)[CH2:3]C1
bonds: broken C1–H5; formed O2–C4, H5–C3
barrier: 32 kcal/mol
reaction energy: -9 kcal/mol


reactant: C=C1CC(=O)O[N:1]=C1[NH2:2]
product: C=C1CC(=O)O[NH:1]C1=[NH:2]
bonds: broken N2–H3; formed N1–H3
barrier: 50 kcal/mol
reaction energy: 7 kcal/mol

reactant: C=C1C(N)=NOC(=[O:2])[CH2:1]1
product: C=C1C(N)=NOC([OH:2])=[CH:1]1
bonds: broken C1–H3; formed O2–H3
barrier: 67 kcal/mol
reaction energy: 10 kcal/mol

reactant: NC1=N[O:3][C:2](=O)CC1=[CH2:1]
product: NC(N=[O:3])=C1C[C:2](=O)[CH2:1]1
bonds: broken C2–O3; formed C1–C2
barrier: 92 kcal/mol
reaction energy: 41 kcal/mol


reactant: O=[N:3][O:2]/C=[CH:1]/CCl
product: O=[N:3][CH:1](C=[O:2])CCl
bonds: broken O2–N3; formed C1–N3
barrier: 15 kcal/mol
reaction energy: -10 kcal/mol